Isomers by computed energy, kcal/mol (gas phase, electronic energies; best shapes found; machine-learned potential)

C=C[C@@]12C[C@@H](C=NO1)S2  0.0
C=C=C1CC(S)C=NO1  14.2 ± 0.6
C=C=C([O-])CC(S)C#[NH+]  45.1 ± 2.1

CP1CC(=O)CC1(C)O  0.0
C=C1OC(C)(O)CP1C  9.4 ± 0.6
C=C(O)CP(C)C(=C)O  25.9 ± 0.6
C=C(O)CC/C(O)=P/C  27.4 ± 0.6
C=C(O)CC/C(O)=P\C  30.8 ± 0.6
C=C1CP(C)(=C(C)O)O1  44.6 ± 0.6

CSC(C(=O)Br)=C(C)C  0.0
CS[C@@]1(C(=O)Br)C[C@H]1C  7.0 ± 0.6
CS[C@@]1(C(=O)Br)C[C@@H]1C  7.2 ± 0.6
CSC1=C(Br)OCC1C  12.0 ± 0.6
CS[C@@H]1C(Br)=[O+][CH-][C@@H]1C  59.1 ± 2.1

NC(=O)COCCCl  0.0
N=C(O)COCCCl  13.4 ± 0.6
N/C(O)=C\OCCCl  26.2 ± 0.6

NC(=O)COCS  0.0
NC1(O)COCS1  9.3 ± 0.5
N=C(O)COCS  12.0 ± 0.5
N/C(O)=C\OCS  25.6 ± 0.5
N[C@@]1(O)CO[C@@H]1S  26.2 ± 0.5

C[SiH2]OCOc1ccccc1  0.0
[SiH3]OCOCc1ccccc1  14.6 ± 0.8
[SiH3]COCOc1ccccc1  48.6 ± 0.8

OCOCc1ccccc1  0.0
C1=C[C@@H]2COCO[C@H]2C=C1  24.2 ± 0.4
C1=CCC2(C=C1)COCO2  24.9 ± 0.4

CS(=O)(=O)COCc1ccc(C#N)cc1  0.0
C=S(=O)(O)COCc1ccc(C#N)cc1  47.9 ± 1.1
CS(=O)(O)=COCc1ccc(C#N)cc1  53.7 ± 1.1

C=[NH+][Si]([O-])(CN)/N=C(\C)CO  0.0
C=[NH+][Si]([O-])(CN)/N=C(/C)CO  2.4 ± 0.8
C/C(CO)=N/[Si]1(CN)CNO1  39.3 ± 0.8

CC[Si](C)(C)OC  0.0
CC[Si](C)(C)CO  28.2 ± 0.5
COC[Si](C)(C)C  34.4 ± 0.5